Retro-[4+2] cycloaddition: 12 computed examples (gas phase, electronic energies; products apart; closed-shell steps only; ±0.7 kcal/mol)

(barrier, reaction energy; kcal/mol)
CCCC1=C(C)NC=CC1>>C=CC=N.CC#CCCC  80.2  52.4
CC1=C(C)CC(ON)SC1>>C=C(C)C(=C)C.NOC=S  47.4  28.2
C=CN1OCC=CC1(N)N=C>>C=C/C=C(/N)N=C.C=CN=O  51.7  29.9
COP1CC=C=C(F)O1>>C=CC#CF.COP=O  25.1  12.1
C=NC1C=COC(C)(C)O1>>C=N/C=C/C=O.CC(C)=O  30.1  11.7
SCC1=C=COCC1>>C#CC(=C)CS.C=O  41.2  8.4
CN1NCPC=C1O>>C/N=C(/O)C=P.C=N  39.5  12.0
COP1CC=C=C(F)O1>>C#CC(=O)F.C=POC  38.1  21.5
CC1NCC(F)=CS1>>C=C(F)C=S.CC=N  43.9  32.1
CSC1=C=C(C)OC(C)(O)C1>>C=C(C#CC)SC.CC(=O)O  35.8  -7.1
SCC1=C=COCC1>>C=C.O=CC#CCS  40.4  8.5
ClC1=C2CCOC1CCO2>>C=C.O=C1CCOC=C1Cl  31.4  -20.6